Substituent effects on [R]C(N)(O)CBr (loss of ammonia), computed (gas phase, no zero-point energy; products apart; lowest routes found; machine-learned potential, ±0.5 kcal/mol)

R = 4-pyridyl: NC(O)(CBr)c1ccncc1 → N.O=C(CBr)c1ccncc1

R,barrier relative to R = H / kcal/mol,reaction energy / kcal/mol
ethyl,-1,10
4-pyridyl,-1,9
cyano,-1,15
H,0,14
trifluoromethyl,0,18
aminomethyl,4,13
(R = H: 40 kcal/mol)